[1,3] hydrogen shift: 6 computed examples (electronic energies, gas phase; closed-shell steps only; from a machine-learned potential)

(barrier; kcal/mol)
- CCC(N)(N=O)C(C)(C)OC → C[CH-]C([NH3+])(N=O)C(C)(C)OC: 81.0 ± 0.8
- CC([O-])c1ccc(Cl)cc1 → [CH2-]C(O)c1ccc(Cl)cc1: 39.8 ± 0.7
- CCN(N)C/C(N)=N\N → CCN(N)CC(=N)NN: 51.5 ± 0.6
- C/C(N)=C\C(=O)NC=O → CC(=N)CC(=O)NC=O: 63.5 ± 0.6
- CC([O-])CC(=O)O → CC(O)/C=C(/[O-])O: 27.6 ± 0.3
- C=CC(C/C=C/NC)OSS → C=CC(CC/C=N/C)OSS: 65.3 ± 0.8